Isomers by computed energy, kJ/mol (gas phase, electronic energies; best shapes found; from a machine-learned potential, ±3 kJ/mol)

N#CP1C[C@H]2C[C@@H]1CPS2 < N#CP1C[C@H]2CC[C@@H]1PS2 < N#CPCC1CC=CPS1 < C1#[PH]CC2CC=CP(N1)S2 < C1#P(CC2CC=CPS2)N1
0, 9, 99, 301, 331

CN1C=C(CO)CCC1 < C=CCC(/C=N/C)CO < C=CC/C(=C\NC)CO
0, 72, 77

C=C(NN)C(N)CC < CCC(N)C1(C)NN1 < CCC(N)/C(C)=[NH+]/[NH-]
0, 20, 46

C=C(C)P(O)CC=O < CC1(C)OC2CP2O1 < C=COP1OC1(C)C < CC1(C)OP1CC=O < CC1(C)OP1/C=C\O < CC(C)(O)/P=C/C=O
0, 16, 21, 46, 65, 83

C/C(F)=C\C1SC1=O < C=C(F)C(=C=O)CS < C/C(F)=C1/C(=O)C1S
0, 18, 128

CC1(C)BCC[Si]1(C)Br < CCB/C=C(/C)[SiH](C)Br < C=C(C)[Si](C)(Br)BCC
0, 87, 122

CC(=O)NC/C=C(\S)Cl < C[C@H]1NC[C@H](C(=S)Cl)O1 < CC1NC/C(=C(\S)Cl)O1 < C/C=N/CC(O)C(=S)Cl < C=CNCC(O)C(=S)Cl
0, 61, 63, 85, 103

CP1CC1CCl < C/P=C(/C)CCl < CP/C(C)=C\Cl < C=C(Cl)CPC < C=C(CCl)PC < CPC1(Cl)CC1
0, 13, 15, 17, 25, 45

C[C@]12CC[C@](C)(C1)SC2 < C=C1CCC(C)(C)SC1 < C=C1CCC(C)CSC1 < C=C(CS)CC=C(C)C < C=C(C)CCC(=C)CS
0, 56, 79, 139, 148

CC(C)N(C)C(=O)CN < CC(C)N(C)/C(O)=C\N < CC(C)[NH+](C)C1([O-])CN1
0, 113, 224